Isomers by computed energy, eV (electronic energies, gas phase; best shapes found; ±0.02 eV)

isomer,energy
C/C=C(/NC)C(=O)CN,0.00
C=C/C(NC)=C(\O)CN,0.50
C/N=C1\[C@@H](C)[C@@]1(O)CN,1.33

isomer,energy
CC(=O)CC1CCOC1=O,0.00
C/C(O)=C\C1CCOC1=O,0.57
C=C1C[C@@H]2CCO[C@]2(O)O1,0.81
CC(=O)CC(C=O)CC=O,0.97
CC(=O)CC1=C(O)OCC1,0.99
CC(=O)CC(=C=O)CCO,1.50

isomer,energy
CC/C(CN)=N\S[SiH3],0.00
CC([SiH3])/C(CN)=N\S,0.64
CC([SiH3])/C(CN)=[NH+]\[S-],0.66
CC([SiH3])/C(=C\N)NS,1.00

isomer,energy
CC(=N)[C@@H]1NCN=C[C@@H]1C,0.00
C=C(N)[C@@H]1NCN=C[C@@H]1C,0.21
CC(=N)C1[NH2+]C[N-]C=C1C,1.46

isomer,energy
O/C=N/C=C/F,0.00
N=CC(F)C=O,0.10
[C-]#[N+]C(O)CF,0.49
O[C@@H]1N=C[C@H]1F,0.70

isomer,energy
N=CC1=CBCO1,0.00
CB=CC(=O)C=N,0.75
N=CC1=[O+]C=[BH-]C1,1.31
B1COC2(C=N2)C1,1.64
B1COC2=CNC12,2.43